Loss of hydrogen cyanide, calculated (electronic energies, gas phase; products apart; closed-shell steps only; ±0.6 kcal/mol)

reaction energy in kcal/mol
C=NC(C)(/C=C/C)OC → C#N.CC/C=C(\C)OC: 2.2
N#C[C@@]1(Br)CC=CC[C@@H]1Br → BrC1=CC=CCC1Br.C#N: 21.6
C=N/C(=N\C)C(C)CC → C#N.CCC(C)/C=N/C: 6.4
C=C(C=N)CCO → C#N.C=CCCO: 15.6